Calculated barriers (electronic energies, gas phase; relative to separate molecules; closed-shell steps only)

reaction, barrier (eV)
CC(C=N)/N=C(\Cl)OC(F)=S>>CC1C=NC(OC(F)=S)=N1.Cl,1.09 ± 0.03
CN/N=C(/C=S)C([SiH3])Cl>>C/N=N/C(C=S)=C/[SiH3].Cl,1.10 ± 0.03
CN/N=C(/C=S)C([SiH3])Cl>>C/N=N/C(C=S)=C\[SiH3].Cl,1.11 ± 0.03
CN/N=C(/C=S)C([SiH3])Cl>>CN/N=C(/C=S)C[SiH2]Cl,2.03 ± 0.03
CN/N=C(/C=S)C([SiH3])Cl>>C/N=N/C(=C/S)C([SiH3])Cl,3.12 ± 0.03
CC(C)(N)C(C)(S)Br>>Br.C=C(S)C(C)(C)N,1.56 ± 0.02
CC(C)(N)C(C)(S)Br>>CC(=S)Br.CC(C)N,3.06 ± 0.03
CC(C)(N)C(C)(S)Br>>C=C(C)C(C)(S)Br.N,3.18 ± 0.02
CC(C)(N)C(C)(S)Br>>C.CC(C)(N)C(=S)Br,3.76 ± 0.09
CC(C)(N)C(C)(S)Br>>CC(C)(N)C(Br)CS,4.02 ± 0.03
CC(C)(Br)C1(F)CS1>>Br.C=C(C)C1(F)CS1,2.11 ± 0.02
CC(C)(Br)C1(F)CS1>>CC1(C)SC1(F)CBr,2.17 ± 0.02
CC(C)(Br)C1(F)CS1>>CC(C)(Br)C(=S)CF,2.90 ± 0.02
CC(C)(Br)C1(F)CS1>>CC1(C)CC1(F)SBr,2.95 ± 0.03
CC(C)(Br)C1(F)CS1>>C[C@H](CBr)[C@@]1(F)CS1,2.98 ± 0.02
CC(C)(Br)C1(F)CS1>>CC(C)=C(F)SCBr,3.11 ± 0.03
CC(C)(Br)C1(F)CS1>>CC(C)(Br)C1=CS1.F,3.13 ± 0.03
CC(C)=CC(C)(C)Cl>>C=C(C)C=C(C)C.Cl,1.79 ± 0.03
CC(C)=CC(C)(C)Cl>>CC(C)=CC(C)CCl,2.83 ± 0.03
CCCC(F)(F)/C(C=O)=N/C>>C=N/C(=C\O)C(F)(F)CCC,1.56 ± 0.03
CCCC(F)(F)/C(C=O)=N/C>>C=N/C(C=O)=C(/F)CCC.F,3.74 ± 0.04
CC12CCOCN1OCC2>>CC1(CCO)CCOC=N1,2.62 ± 0.03
CC12CCOCN1OCC2>>C=CC1(C)CCON1CO,3.51 ± 0.03
CC12CCOCN1OCC2>>C=CC1(C)CCOCN1O,3.81 ± 0.03
C=CC#CCF.OCCCOO>>CC=C=C(CF)OOCCCO,2.26 ± 0.04